Isomers by computed energy, eV (gas phase, no zero-point energy; best shapes found; machine-learned potential)

| isomer | energy |
|---|---|
| FC/C=C/C[SiH3] | 0.00 |
| F/C=C/CC[SiH3] | 0.07 ± 0.02 |
| FCCC1C[SiH2]1 | 0.42 ± 0.02 |

---

| isomer | energy |
|---|---|
| CN=C=CC(=S)SC | 0.00 |
| CNC#CC(=S)SC | 0.81 ± 0.03 |
| CN(C)C#CC(=S)S | 0.99 ± 0.03 |
| CN=C=C=C(S)SC | 1.01 ± 0.02 |

---

| isomer | energy |
|---|---|
| CC[C@H]1N=CN[C@@H]1C | 0.00 |
| N[C@@H]1C[C@@H]2CC[C@H]1N2 | 0.14 ± 0.02 |
| C[C@@H](N)[C@H]1CCC=N1 | 0.14 ± 0.02 |
| C[C@H]1N[C@@H]2CC[C@H]1N2 | 0.20 ± 0.02 |
| C=C/N=C(\C)C(C)N | 0.85 ± 0.02 |
| CC([NH3+])C1=N[CH-]CC1 | 2.68 ± 0.02 |

---

| isomer | energy |
|---|---|
| C=C(C=O)OC(=O)OC | 0.00 |
| COC(=O)OC1=COC1 | 1.30 ± 0.02 |
| COC(=O)O/C=C1\CO1 | 1.53 ± 0.02 |
| CO[C@@H]1OC2=CO[C@H]2O1 | 3.02 ± 0.02 |
| CO[C@@]1(O)OC2=CO[C@@H]21 | 4.10 ± 0.02 |

---

| isomer | energy |
|---|---|
| C=C(O)CC(=C)C(=O)O | 0.00 |
| C=CC(=O)OCC(=C)O | 0.55 ± 0.02 |
| C=CC1(O)OCC(=C)O1 | 0.90 ± 0.02 |
| C=C=C(O)OCC(C)=O | 1.97 ± 0.02 |
| C=C=C(O)OCC(=C)O | 2.44 ± 0.02 |

---

| isomer | energy |
|---|---|
| BP1CP2CCCC2=C=C1C | 0.00 |
| BP1CP[C@@]23C[C@@H]2CC3=C1C | 0.38 ± 0.03 |
| BP1CPC(CC=C)=C=C1C | 1.01 ± 0.03 |

---

| isomer | energy |
|---|---|
| N=C(C=C=O)SF | 0.00 |
| NC(=C=C=O)SF | 0.16 ± 0.02 |
| NC(=O)C#CSF | 0.24 ± 0.02 |

---

| isomer | energy |
|---|---|
| C=CCS[SiH3] | 0.00 |
| [SiH3]CC1CS1 | 0.46 ± 0.02 |
| [SiH3]C/C=C\S | 0.51 ± 0.02 |
| [SiH3]CCC=S | 0.58 ± 0.02 |

---

| isomer | energy |
|---|---|
| C=CC(c1ccc(N)cc1)S(C)=O | 0.00 |
| CS(=O)C1(c2ccc(N)cc2)CC1 | 0.08 ± 0.04 |
| C=CC(c1ccc(N)cc1)[S+]([CH2-])O | 1.28 ± 0.04 |

---

| isomer | energy |
|---|---|
| OC(=C=CS)NP | 0.00 |
| OC=C=C(S)NP | 0.11 ± 0.02 |
| OC(S)C#CNP | 0.35 ± 0.02 |
| O[C@@H]1S[C@@H]1[C]NP | 0.78 ± 0.02 |
| OC(S)/C=[C-]/[NH+]=P | 1.06 ± 0.02 |